Computed reactions, easiest found (electronic energies, gas phase; products apart, ions in contact; closed-shell steps only; from a machine-learned potential, ±0.6 kcal/mol)

Start: C/N=C(\C#N)CN

| product | barrier (kcal/mol) | reaction energy (kcal/mol) | kind |
|---|---|---|---|
| C=NC(=C=N)CN | 59.0 | 28.7 | [1,5] hydrogen shift |
| C=N.CN=C=C=N | 68.6 | 69.6 |  |
| C=NC(=C)C#N.N | 70.9 | 14.3 | loss of ammonia |
| C/N=C1/CNC1=N | 88.7 | 14.9 |  |

---

Start: [S-]CC(Cl)c1ccco1

| product | barrier (kcal/mol) | reaction energy (kcal/mol) | kind |
|---|---|---|---|
| [Cl-].c1coc(C2CS2)c1 | 4.4 | -9.4 | loss of chloride |
| C1=CC2SCC=C2O1.[Cl-] | 32.1 | 1.6 | loss of chloride |
| S/C=C/c1ccco1.[Cl-] | 39.6 | -4.1 | loss of chloride |
| C=C(Cl)c1ccco1.[SH-] | 42.7 | 13.4 |  |
| C1=CC2OC1=CCS2.[Cl-] | 43.4 | 27.6 | loss of chloride |
| SC[C-](Cl)c1ccco1 | 43.5 | 36.4 | [1,3] hydrogen shift |
| Cl[C@@H]1CS[C@@H]2[CH-]C=C1O2 | 50.5 | 48.6 | ring closure (ring of 6) |

---

Start: C#Cc1ccc(CN)[nH]1

| product | barrier (kcal/mol) | reaction energy (kcal/mol) | kind |
|---|---|---|---|
| C#CC1=NC(CN)C=C1 | 51.7 | 18.0 | [1,5] hydrogen shift |
| C#CC1=CCC2(CN2)N1 | 83.5 | 37.3 |  |